Calculated reactions, lowest barriers found (gas phase, no zero-point energy; products apart; machine-learned potential)

**COC(=C=S)C(C)(C)C=O**

| product | barrier (kcal/mol) | reaction energy (kcal/mol) |
|---|---|---|
| COC1(C=S)C(=O)C1(C)C | 33.7 ± 0.7 | 16.4 ± 0.7 |
| CC(=S)C(=O)C(C)(C)C=O | 54.8 ± 2.1 | -29.3 ± 0.7 |
| CC(C)C(=C=S)OCC=O | 97.0 ± 0.7 | 2.2 ± 0.7 |


**CNP(N)OC(C)=O**

| product | barrier (kcal/mol) | reaction energy (kcal/mol) |
|---|---|---|
| CC(=O)O.CNP=N | 41.7 ± 0.6 | 31.3 ± 0.6 |


**CC(=O)C(C)(C#N)CC=O**

| product | barrier (kcal/mol) | reaction energy (kcal/mol) |
|---|---|---|
| C[C@@]1(C#N)C=CO[C@@]1(C)O | 42.1 ± 0.8 | 5.0 ± 0.7 |
| C=C1O[C@@H](O)C[C@@]1(C)C#N | 47.7 ± 0.7 | 6.1 ± 0.7 |
| CC(=O)C(C)(C#N)/C=C/O | 72.1 ± 0.7 | 9.7 ± 0.7 |
| C=C(O)C(C)(C#N)CC=O | 73.6 ± 0.7 | 14.1 ± 0.7 |
| C=C=O.CC(=C=N)CC=O | 74.2 ± 0.7 | 54.4 ± 0.7 |
| CC(=O)CC(C)(C#N)C=O | 83.6 ± 0.7 | 0.7 ± 0.7 |
| CC(=O)[C@@]1(C)C(=N)[C@H]1C=O | 95.6 ± 0.7 | 36.6 ± 0.7 |


**N=C1[C@@H]2[C@H](SBr)[C@H]12**

| product | barrier (kcal/mol) | reaction energy (kcal/mol) |
|---|---|---|
| N=C1C=CC1SBr | 35.4 ± 2.1 | -24.5 ± 0.5 |
| N#C[C@@H]1C[C@@H]1SBr | 64.7 ± 0.5 | -40.0 ± 0.5 |